Substituent effects on [R]c1ccc[nH]1 with hydroxyborane (addition), computed (gas phase, no zero-point energy; relative to separate molecules; lowest routes found; ±0.7 kcal/mol)

R = cyanomethyl: BO.N#CCc1ccc[nH]1 → BOC1CC=C(CC#N)N1

| R | barrier (kcal/mol) | reaction energy (kcal/mol) |
|---|---|---|
| 2-hydroxyethyl | 40.6 | +4.5 |
| cyanomethyl | 50.5 | +6.1 |
| chloromethyl | 51.9 | +5.9 |
| 4-cyanophenyl | 53.7 | +5.3 |
| methoxy | 45.7 | +1.3 |